Calculated reactions (gas phase, no zero-point energy; products apart; closed-shell steps only)

reactant: N#CCC[S:2][CH2:1][SH:3]
product: N#CCC[SH:2].[CH2:1]=[S:3]
bonds: broken C1–S2, S3–H4; formed S2–H4
barrier: 43.9 ± 0.5 kcal/mol
reaction energy: 24.8 ± 0.5 kcal/mol

reactant: C(C[C:2]#[N:3])SC[SH:1]
product: C1C[C:2](=[NH:3])[S:1]CS1
bonds: broken S1–H4; formed S1–C2, N3–H4
barrier: 54.2 ± 0.5 kcal/mol
reaction energy: -3.6 ± 0.5 kcal/mol

reactant: C(CCSC[SH:1])#[N:2]
product: [C]1CCSC[S:1][NH:2]1
bonds: broken S1–H3; formed S1–N2, N2–H3
barrier: 60.7 ± 0.6 kcal/mol
reaction energy: 47.6 ± 0.5 kcal/mol

reactant: SCSC[CH2:1]C#[N:2]
product: SCSC[CH:1]=C=[NH:2]
bonds: broken C1–H3; formed N2–H3
barrier: 91.2 ± 0.5 kcal/mol
reaction energy: 26.2 ± 0.5 kcal/mol

reactant: OCC[S:2][CH2:1][OH:3]
product: OCC[SH:2].[CH2:1]=[O:3]
bonds: broken C1–S2, O3–H4; formed S2–H4
barrier: 53.8 ± 0.4 kcal/mol
reaction energy: 17.1 ± 0.4 kcal/mol

reactant: OCS[CH2:1][CH2:2][OH:3]
product: OCS[CH:1]=[CH2:2].[OH2:3]
bonds: broken C1–H4, C2–O3; formed O3–H4
barrier: 68.3 ± 0.4 kcal/mol
reaction energy: 10.8 ± 0.4 kcal/mol

reactant: C(SC[CH2:2][OH:3])[OH:1]
product: C1SC[CH2:2][O:1]1.[OH2:3]
bonds: broken O1–H4, C2–O3; formed O1–C2, O3–H4
barrier: 71.7 ± 0.4 kcal/mol
reaction energy: 1.7 ± 0.4 kcal/mol

reactant: OC[CH2:3][S:2][CH2:1][OH:4]
product: OC[CH2:3][OH:4].[CH2:1]=[S:2]
bonds: broken C1–O4, S2–C3; formed C3–O4
barrier: 75.2 ± 0.4 kcal/mol
reaction energy: 25.5 ± 0.4 kcal/mol

reactant: OC[S:1][CH2:2]C[OH:3]
product: C1[CH2:2][O:3]1.OC[SH:1]
bonds: broken S1–C2, O3–H4; formed S1–H4, C2–O3
barrier: 85.4 ± 0.4 kcal/mol
reaction energy: 36.0 ± 0.4 kcal/mol

reactant: CC([CH2:1][S:2][CH2:3]CC#N)=[CH2:4]
product: CC(=[CH2:1])[CH3:4].N#CC[CH:3]=[S:2]
bonds: broken C1–S2, C3–H5; formed C4–H5
barrier: 44.2 ± 0.6 kcal/mol
reaction energy: 25.4 ± 0.6 kcal/mol

reactant: C[C:1](CSC[CH2:3]C#[N:4])=[CH2:2]
product: C[C:1]1([CH3:2])CSC[CH:3]=C=[N:4]1
bonds: broken C3–H5; formed C1–N4, C2–H5
barrier: 63.3 ± 0.7 kcal/mol
reaction energy: 22.4 ± 0.6 kcal/mol

reactant: CC([CH2:1][S:2][CH2:3]CC#N)=[CH2:4]
product: C/C(=[CH:1]/[SH:2])[CH2:4][CH2:3]CC#N
bonds: broken C1–H5, S2–C3; formed S2–H5, C3–C4
barrier: 81.3 ± 2.1 kcal/mol
reaction energy: -1.9 ± 0.6 kcal/mol

reactant: C=C(C)CSC[CH2:1]C#[N:2]
product: C=C(C)CSC[CH:1]=C=[NH:2]
bonds: broken C1–H3; formed N2–H3
barrier: 95.8 ± 0.6 kcal/mol
reaction energy: 27.6 ± 0.6 kcal/mol

reactant: FCS[CH2:1][CH:2](F)[F:3]
product: FCS/[CH:1]=[CH:2]/F.[FH:3]
bonds: broken C1–H4, C2–F3; formed F3–H4
barrier: 66.7 ± 0.5 kcal/mol
reaction energy: 21.8 ± 0.5 kcal/mol

reactant: FCS[CH2:1][CH:2](F)[F:3]
product: FCS/[CH:1]=[CH:2]\F.[FH:3]
bonds: broken C1–H4, C2–F3; formed F3–H4
barrier: 69.0 ± 0.5 kcal/mol
reaction energy: 21.6 ± 0.5 kcal/mol

reactant: FC[S:2][CH2:1][CH:3](F)[F:4]
product: FC[S:2][CH:3](F)[CH2:1][F:4]
bonds: broken C1–S2, C3–F4; formed C1–F4, S2–C3
barrier: 77.4 ± 0.5 kcal/mol
reaction energy: 8.8 ± 0.5 kcal/mol

reactant: F[CH:2](F)CS[CH2:1][F:3]
product: F[C:2]1(F)CS[CH2:1]1.[FH:3]
bonds: broken C1–F3, C2–H4; formed C1–C2, F3–H4
barrier: 81.0 ± 2.1 kcal/mol
reaction energy: 5.0 ± 0.5 kcal/mol

reactant: FC(F)[CH2:1][S:2][CH2:3][F:4]
product: FC(F)[CH2:1][F:4].[S:2]=[CH2:3]
bonds: broken C1–S2, C3–F4; formed C1–F4
barrier: 88.7 ± 0.6 kcal/mol
reaction energy: 27.4 ± 0.5 kcal/mol

reactant: FC[S:2][CH2:1][CH:3](F)[F:4]
product: FC[S:2][F:4].F[CH:3]=[CH2:1]
bonds: broken C1–S2, C3–F4; formed S2–F4
barrier: 94.1 ± 2.1 kcal/mol
reaction energy: 44.4 ± 0.5 kcal/mol

reactant: CC[CH2:3][S:2][CH2:1]c1scc[cH:4]1
product: C1=C[CH2:4]C(=[CH2:1])S1.CC[CH:3]=[S:2]
bonds: broken C1–S2, C3–H5; formed C4–H5
barrier: 52.6 ± 0.7 kcal/mol
reaction energy: 41.2 ± 0.7 kcal/mol

reactant: C[CH2:3][CH2:2][S:1]Cc1cccs1
product: C[CH:3]=[CH2:2].c1csc(C[SH:1])c1
bonds: broken S1–C2, C3–H4; formed S1–H4
barrier: 75.3 ± 0.7 kcal/mol
reaction energy: 24.4 ± 0.7 kcal/mol

reactant: C[CH2:3]CSC[c:1]1cc[cH:2]s1
product: C[C@@H:3]1CSC[C@@H:1]2C=C[C@@H:2]1S2
bonds: broken C3–H4; formed C1–H4, C2–C3
barrier: 93.8 ± 0.7 kcal/mol
reaction energy: 67.1 ± 0.7 kcal/mol

reactant: C[CH2:3]CSC[c:1]1scc[cH:2]1
product: C[C@@H:3]1CSC[C@:1]12SC=C[CH2:2]2
bonds: broken C3–H4; formed C1–C3, C2–H4
barrier: 102.4 ± 0.7 kcal/mol
reaction energy: 0.0 ± 0.7 kcal/mol

reactant: ClC[S:2][CH2:1][OH:3]
product: ClC[SH:2].[CH2:1]=[O:3]
bonds: broken C1–S2, O3–H4; formed S2–H4
barrier: 54.9 ± 0.3 kcal/mol
reaction energy: 20.4 ± 0.3 kcal/mol

reactant: Cl[CH2:3][S:2][CH2:1][OH:4]
product: Cl[CH2:3][OH:4].[CH2:1]=[S:2]
bonds: broken C1–O4, S2–C3; formed C3–O4
barrier: 83.1 ± 0.3 kcal/mol
reaction energy: 24.4 ± 0.3 kcal/mol

reactant: ClCS[CH2:1][OH:2]
product: ClCS[CH:1]=[O:2].[H:3][H:4]
bonds: broken C1–H3, O2–H4; formed H3–H4
barrier: 93.8 ± 0.4 kcal/mol
reaction energy: 20.4 ± 0.3 kcal/mol